Computed reactions, easiest found (electronic energies, gas phase; reactants and products apart; from a machine-learned potential)

reaction, barrier, reaction energy (kcal/mol)
C=C(C)SCC.NOC(=O)NS>>CCSC(C)(C)N(S)C(=O)ON,34.1 ± 0.9,-10.0 ± 0.9
C=C(C)SCC.NOC(=O)NS>>C=C(CC(O)(NS)ON)SCC,44.9 ± 0.9,4.5 ± 0.8
C=C(C)SCC.NOC(=O)NS>>CCSC(C)(C)NOC(=O)NS,59.2 ± 0.8,-22.0 ± 0.8
C=C(C)SCC.NOC(=O)NS>>CCSC(C)CN(S)C(=O)ON,66.9 ± 0.9,-16.6 ± 0.8
C=C=C=C.CSC(N)C=O>>C#CC(=C)[C@@H](O)[C@@H](N)SC,30.7 ± 0.7,-22.0 ± 0.7
C=C=C=C.CSC(N)C=O>>C#CC(=C)OCC(N)SC,43.4 ± 0.7,-12.4 ± 0.8
C=C=C=C.CSC(N)C=O>>C=C=C(C)C(=O)C(N)SC,43.4 ± 2.1,-43.2 ± 0.7
C=C=C=C.CSC(N)C=O>>C=C=C(C)NC(C=O)SC,52.7 ± 0.8,-29.0 ± 0.7
C/C=N/C(F)(S)OC>>C/C=[NH+]/C(F)([S-])OC,30.0 ± 0.6,16.1 ± 0.6
C/C=N/C(F)(S)OC>>C/C=N/C(=S)OC.F,31.3 ± 0.6,-0.3 ± 0.6
C/C=N/C(F)(S)OC>>C/C=N/C(F)=S.CO,39.5 ± 0.6,13.7 ± 0.6
C/C=N/C(F)(S)OC>>CO/C(S)=N/C(C)F,41.2 ± 0.6,-8.2 ± 0.6
C/C=N/C(F)(S)OC>>C=O.CC/N=C(\F)S,49.9 ± 0.6,14.6 ± 0.6
C/C=N/C(F)(S)OC>>COC(C)/N=C(/F)S,60.4 ± 0.6,-0.2 ± 0.6
C/C=N/C(F)(S)OC>>C=C/N=C(/F)OC.S,65.1 ± 0.6,16.7 ± 0.6
C/C=N/C(F)(S)OC>>C/C=N/C(=O)S.CF,75.3 ± 0.6,0.7 ± 0.6
CC/C(CN)=C(/F)NS>>CCC(S)(CN)C(=N)F,38.8 ± 2.1,-25.1 ± 0.6
CC/C(CN)=C(/F)NS>>CCC(=C=NS)CN.F,53.0 ± 0.6,15.7 ± 0.6
CC/C(CN)=C(/F)NS>>CCC(CN)/C(F)=N/S,61.1 ± 0.6,-13.4 ± 0.6
CC/C(CN)=C(/F)NS>>C.C=C(CN)/C(F)=N/S,67.2 ± 0.6,6.7 ± 0.6
CC/C(CN)=C(/F)NS>>C=N.CC/C=C(/F)NS,95.1 ± 2.2,23.1 ± 0.6
C=C1OCN(C)C1=C>>C=C1OC[N+](=C)[C-]1C,48.5 ± 0.6,20.0 ± 0.6
C=C1OCN(C)C1=C>>CN1COC2=C1CC2,66.2 ± 0.6,35.9 ± 0.6
C=C1OCN(C)C1=C>>C=C1CC1=O.C=NC,81.6 ± 0.6,57.1 ± 0.6
C=C1OCN(C)C1=C>>C#CC(=C)N(C)CO,87.9 ± 0.6,26.1 ± 0.6
C=C1OCN(C)C1=C>>C=C1C/C1=N\C.C=O,89.5 ± 0.6,58.9 ± 0.6
CNBSC#N>>CNBN=C=S,35.7 ± 0.4,-14.2 ± 0.4
CNBSC#N>>B=NC.N=C=S,55.9 ± 0.4,43.0 ± 0.4
NC(F)(F)CNC(O)O>>NC(F)(F)CNC=O.O,38.7 ± 0.6,-1.6 ± 0.6
NC(F)(F)CNC(O)O>>NCC(N)(F)F.O=CO,39.2 ± 0.6,1.3 ± 0.6
NC(F)(F)CNC(O)O>>F.N=C(F)CNC(O)O,50.2 ± 0.7,18.8 ± 0.6
C[C@@H]1C[C@@]2(C)[C@@H](N)N12>>C[C@@H]1C[C@@](C)(N)C=N1,44.7 ± 0.6,-34.7 ± 0.6
C[C@@H]1C[C@@]2(C)[C@@H](N)N12>>C[C@@H]1C[C@@](C)(C=N)N1,47.8 ± 2.1,-14.8 ± 0.6
C[C@@H]1C[C@@]2(C)[C@@H](N)N12>>C=C(C)C(N)/N=C/C,60.4 ± 2.1,-17.7 ± 0.6
C[C@@H]1C[C@@]2(C)[C@@H](N)N12>>C=C1C[C@@H](C)N[C@@H]1N,62.7 ± 0.6,-26.4 ± 0.6
C[C@@H]1C[C@@]2(C)[C@@H](N)N12>>C[C@@H]1CC([C@@H](C)N)=N1,63.8 ± 2.1,-14.1 ± 0.6
C[C@@H]1C[C@@]2(C)[C@@H](N)N12>>C=CC[C@]1(C)N[C@@H]1N,74.6 ± 0.6,-4.1 ± 0.6